Computed barriers and reaction energies (gas phase, electronic energies; reactants and products apart)

reactant: C=CC=[C:1]=[C:2](C)C[SH:3]
product: C=C/C=[CH:1]/[C:2]1(C)C[S:3]1
bonds: broken S3-H4; formed C1-H4, C2-S3
reaction energy: -69 ± 2 kJ/mol
barrier: 131 ± 2 kJ/mol

reactant: C=CC=[C:1]=C(C)[CH2:2]S
product: C=C/C=[CH:1]\C(C)=[CH:2]\S
bonds: broken C2-H3; formed C1-H3
reaction energy: -56 ± 2 kJ/mol
barrier: 264 ± 2 kJ/mol

reactant: SCC(=[C:2]=CC=[CH2:1])[CH3:3]
product: SCC1=[C:2](/C=C\[CH3:1])[CH2:3]1
bonds: broken C3-H4; formed C1-H4, C2-C3
reaction energy: 74 ± 2 kJ/mol
barrier: 273 ± 3 kJ/mol

reactant: C=C[CH:1]=[C:2]=C(C)C[SH:3]
product: C=C[CH2:1][C:2]1=C(C)C[S:3]1
bonds: broken S3-H4; formed C1-H4, C2-S3
reaction energy: -47 ± 3 kJ/mol
barrier: 275 ± 3 kJ/mol

reactant: C=CC=[C:1]=C(CS)[CH3:2]
product: C=C/C=[CH:1]\C(CS)=[CH2:2]
bonds: broken C2-H3; formed C1-H3
reaction energy: -39 ± 2 kJ/mol
barrier: 293 ± 2 kJ/mol

reactant: CC(=C=C[CH:2]=[CH2:1])C[SH:3]
product: CC1=C=C[CH2:2][CH2:1][S:3]C1
bonds: broken S3-H4; formed C1-S3, C2-H4
reaction energy: -15 ± 2 kJ/mol
barrier: 302 ± 2 kJ/mol

* * *

reactant: C=C/[CH:1]=C(\Cl)[CH2:2][S:3][CH3:4]
product: C=C[CH2:1]C(Cl)=[CH2:2].[S:3]=[CH2:4]
bonds: broken C2-S3, C4-H5; formed C1-H5
reaction energy: 133 ± 2 kJ/mol
barrier: 210 ± 2 kJ/mol

reactant: CSC/[C:2](Cl)=C/C=[CH2:1]
product: CSC[C:2]1(Cl)C=C[CH2:1]1
bonds: formed C1-C2
reaction energy: 49 ± 2 kJ/mol
barrier: 227 ± 2 kJ/mol

reactant: C=C/[CH:1]=[C:2](/CSC)[Cl:3]
product: C=C/[C:1](=[CH:2]/CSC)[Cl:3]
bonds: broken C1-H4, C2-Cl3; formed C1-Cl3, C2-H4
reaction energy: 9 ± 2 kJ/mol
barrier: 365 ± 2 kJ/mol

reactant: C=C/[CH:1]=[C:2](\Cl)CS[CH3:3]
product: C=C[C@@H:1]1[C@@H:2](Cl)CS[CH2:3]1
bonds: broken C3-H4; formed C1-C3, C2-H4
reaction energy: -59 ± 2 kJ/mol
barrier: 423 ± 2 kJ/mol

* * *

reactant: C[C@@:1]1([OH:2])[C@@H](F)[O:3]1
product: C[C:1](C(F)[OH:3])=[O:2]
bonds: broken C1-O3, O2-H4; formed O3-H4
reaction energy: -88 ± 2 kJ/mol
barrier: 114 ± 2 kJ/mol

reactant: C[C@:1]1(O)[O:2][C@@H:3]1[F:4]
product: C[C:1](O)([CH:3]=[O:2])[F:4]
bonds: broken C1-O2, C3-F4; formed C1-F4
reaction energy: -79 ± 2 kJ/mol
barrier: 141 ± 2 kJ/mol

reactant: C[C@:1]1([OH:2])[O:3][C@@H:4]1F
product: C[C:1](=[O:2])[C:4](F)=[O:3].[H:5][H:6]
bonds: broken C1-O3, O2-H5, C4-H6; formed H5-H6
reaction energy: 3 ± 2 kJ/mol
barrier: 187 ± 2 kJ/mol

reactant: O[C@:2]1([CH3:1])[C@@H](F)[O:3]1
product: O[C:2](C(F)[OH:3])=[CH2:1]
bonds: broken C1-H4, C2-O3; formed O3-H4
reaction energy: -39 ± 2 kJ/mol
barrier: 191 ± 2 kJ/mol

* * *

reactant: CC1[CH:3]=C(F)[CH2:4]1.S=C=NS[CH:2]=[O:1]
product: C[C@@H]1[C@@H:3]([C@@H:2](SN=C=S)[OH:1])C(F)=[CH:4]1
bonds: broken C4-H5; formed O1-H5, C2-C3
reaction energy: -52 ± 4 kJ/mol
barrier: 135 ± 4 kJ/mol

reactant: C[CH:3]1C=[C:4](F)C1.S=C=NS[CH:2]=[O:1]
product: C[C:3]1=C[C@@:4](F)([C@@H:2](SN=C=S)[OH:1])C1
bonds: broken C3-H5; formed O1-H5, C2-C4
reaction energy: -67 ± 4 kJ/mol
barrier: 147 ± 4 kJ/mol

reactant: C[CH:3]1C=[C:4](F)C1.O=CS[N:1]=[C:2]=S
product: C[C:3]1=C[C:4](F)([N:1](SC=O)[CH:2]=S)C1
bonds: broken C3-H5; formed N1-C4, C2-H5
reaction energy: -67 ± 4 kJ/mol
barrier: 179 ± 4 kJ/mol

reactant: C[CH:3]1C=[C:4](F)C1.S=C=NS[CH:2]=[O:1]
product: C[C:3]1=C[C:4](F)([O:1][CH2:2]SN=C=S)C1
bonds: broken C3-H5; formed O1-C4, C2-H5
reaction energy: -44 ± 4 kJ/mol
barrier: 181 ± 4 kJ/mol